Computed activation energies (gas phase, electronic energies; relative to separate molecules; closed-shell steps only)

reactant: C[Si](C)(C)[CH2:2]C(C(=O)CO)=[O:1]
product: C[Si](C)(C)/[CH:2]=C(/C(=O)CO)[OH:1]
bonds: broken C2-H3; formed O1-H3
barrier: 65.7 ± 0.8 kcal/mol

reactant: C[Si](C)(C)CC(=O)C([CH2:1]O)=[O:2]
product: C[Si](C)(C)CC(=O)/C(=[CH:1]\O)[OH:2]
bonds: broken C1-H3; formed O2-H3
barrier: 73.8 ± 0.8 kcal/mol

reactant: C[Si](C)(CC(=O)[C:1](CO)=[O:2])[CH3:3]
product: C[Si]1(C)CC(=O)[CH:1](CO)[O:2][CH2:3]1
bonds: broken C3-H4; formed C1-H4, O2-C3
barrier: 91.0 ± 2.1 kcal/mol

reactant: C[Si](C)(C)CC(=O)[C:2](=O)[CH2:1][OH:3]
product: C[Si](C)(C)CC(=O)[CH:2]=O.[CH2:1]=[O:3]
bonds: broken C1-C2, O3-H4; formed C2-H4
barrier: 109.9 ± 0.8 kcal/mol

reactant: C=C=N[N:1](C)[C:2](C)(COC)[SH:3]
product: C=C=N[NH:1]C.COC[C:2](C)=[S:3]
bonds: broken N1-C2, S3-H4; formed N1-H4
barrier: 40.1 ± 0.8 kcal/mol

reactant: C=[C:1]=[N:2]N(C)C(C)(COC)[SH:3]
product: C=[C:1]1[NH:2]N(C)C(C)(COC)[S:3]1
bonds: broken S3-H4; formed C1-S3, N2-H4
barrier: 54.5 ± 0.9 kcal/mol

reactant: NC[C:1]1=N[NH:2]C([N:3]=[O:4])C1
product: NC[C@:1]12C[C@H]([N:2]=N1)[NH:3][O:4]2
bonds: broken N2-H5; formed C1-O4, N3-H5
barrier: 32.8 ± 0.6 kcal/mol

reactant: NCC1=NN[CH:1]([N:2]=O)[CH2:3]1
product: NCc1n[nH][cH:1][cH:3]1.O=[NH:2]
bonds: broken C1-N2, C3-H4; formed N2-H4
barrier: 39.3 ± 2.1 kcal/mol

reactant: NCC1=N[NH:1]C([N:2]=O)C1
product: NCC1=[N+]=[N:1]C([NH:2][O-])C1
bonds: broken N1-H3; formed N2-H3
barrier: 40.8 ± 0.7 kcal/mol

reactant: NCC1=NN[CH:1](N=O)[CH2:2]1
product: NCC(/N=[NH+]/[CH:1]=N/[O-])=[CH2:2]
bonds: broken C1-C2
barrier: 66.4 ± 2.1 kcal/mol

reactant: N[CH2:1]C1=[N:2]NC(N=O)C1
product: N/[CH:1]=C1\CC(N=O)N[NH:2]1
bonds: broken C1-H3; formed N2-H3
barrier: 76.8 ± 0.7 kcal/mol

reactant: N#CC1=C([SH:1])C1.NN[C:2]C1=[CH:3]C1
product: N#CC1=C([S:1][C:2](NN)=C2C[CH2:3]2)C1
bonds: broken S1-H4; formed S1-C2, H4-C3
barrier: 3.8 ± 0.9 kcal/mol

reactant: N#C[C:1]1=C([SH:2])C1.NN[C][C:3]1=[CH:4]C1
product: N#C[C@@:1]1([C@@H:4]2C[C@H:3]2[C]NN)CC1=[S:2]
bonds: broken S2-H5; formed C1-C4, H5-C3
barrier: 13.6 ± 0.9 kcal/mol